Computed activation energies (electronic energies, gas phase; relative to separate molecules; machine-learned potential, ±0.8 kcal/mol)

CS(=O)C[S:1](=O)(=O)[Cl:2].C[NH:3]C → CS(=O)C[S:1](=O)(=O)[NH+:3](C)C.[Cl-:2] (substitution at sulfur): broken S1–Cl2; formed S1–N3; activation energy 19.4 kcal/mol

---

CSC[S:1](=O)(=O)[Cl:2].C[NH:3]C → CSC[S:1](=O)(=O)[N:3](C)C.[ClH:2] (exchange): broken S1–Cl2, N3–H4; formed S1–N3, Cl2–H4; activation energy 16.3 kcal/mol

---

C[NH:4]C.O=[S:2](=O)([CH2:1]OC(F)(F)F)[Cl:3] → C[NH+:4](C)[S:2](=O)([O-])=[CH:1]OC(F)(F)F.[ClH:3] (exchange): broken C1–H5, S2–Cl3; formed S2–N4, Cl3–H5; activation energy 29.3 kcal/mol

C[NH:4]C.O=[S:2](=O)([CH2:1]OC(F)(F)F)[Cl:3] → C[NH+:4](C)[CH2:1]OC(F)(F)F.O=[S:2]=O.[Cl-:3] (loss of chloride): broken C1–S2, S2–Cl3; formed C1–N4; activation energy 43.3 kcal/mol

C[NH:4]C.O=[S:1](COC(F)(F)F)(=[O:2])[Cl:3] → C[N+:4](C)=[S:1](=O)(COC(F)(F)F)[OH:2].[Cl-:3] (exchange): broken S1–Cl3, N4–H5; formed S1–N4, O2–H5; activation energy 44.7 kcal/mol

C[NH:4]C.O=[S:2](Cl)([CH2:1]OC(F)(F)F)=[O:3] → C[N:4](C)[CH2:1]OC(F)(F)F.O=[S:2](Cl)[OH:3] (exchange): broken C1–S2, N4–H5; formed C1–N4, O3–H5; activation energy 45.6 kcal/mol

C[NH:3]C.O=[S:1](Cl)(COC(F)(F)F)=[O:2] → C[N:3](C)[S:1](=O)(Cl)(COC(F)(F)F)[OH:2] (addition): broken N3–H4; formed S1–N3, O2–H4; activation energy 45.9 kcal/mol

C[NH:5][CH3:4].O=[S:1](COC(F)(F)F)(=[O:2])[Cl:3] → C[NH+:5]=[S:1](=O)(COC(F)(F)F)[O:2][CH3:4].[Cl-:3] (exchange): broken S1–Cl3, C4–N5; formed S1–N5, O2–C4; activation energy 89.8 kcal/mol

---

C[NH:3]C.N#CC[S:1](=O)(=O)[Cl:2] → C[N:3](C)[S:1](=O)(=O)CC#N.[ClH:2] (exchange): broken S1–Cl2, N3–H4; formed S1–N3, Cl2–H4; activation energy 15.7 kcal/mol

C[NH:3]C.O=S(=O)(Cl)C[C:1]#[N:2] → C[N:3](C)[C:1](CS(=O)(=O)Cl)=[NH:2] (addition): broken N3–H4; formed C1–N3, N2–H4; activation energy 38.9 kcal/mol

C[NH:4]C.N#CC[S:1](=O)(=[O:2])[Cl:3] → C[N+:4](C)=[S:1](=O)(CC#N)[OH:2].[Cl-:3] (exchange): broken S1–Cl3, N4–H5; formed S1–N4, O2–H5; activation energy 45.0 kcal/mol

C[NH:2]C.N#C[CH2:1]S(=O)(=O)Cl → C[NH2+:2]C.N#C[CH:1]=S(=O)([O-])Cl (hydrogen shift, carried by another molecule): broken C1–H3; formed H3–N2; activation energy 52.4 kcal/mol